Calculated relative energies of isomers, kJ/mol (gas phase, no zero-point energy; best shapes found; ±2 kJ/mol)

isomer,energy
CC([SiH3])(Br)CO,0
CCC(O)([SiH3])Br,3
CC(O)([SiH3])CBr,11

---

isomer,energy
C[C@H]1[C@@H]2S[C@@H]2N[C@@H]1F,0
CC1=C[C@H](S)N[C@@H]1F,1
CC(/C=C/S)C(=N)F,33
CC1=C[C@H]([S-])[NH2+][C@@H]1F,113

---

isomer,energy
CC(O)/C=C\C=N,0
CC1C=CCNO1,120
C=C/C=C(/C)ON,165
C=C/C=C\CNO,172

---

isomer,energy
CC/N=N/CC(C)O,0
C/C=N/NCC(C)O,1
CCN/N=C\C(C)O,6